Loss of chloride, calculated barrier and reaction energy (electronic energies, gas phase; products in contact; closed-shell steps only)

barrier, reaction energy in kJ/mol
O=CCOCl → [Cl-].[O+]#CCO: 216 ± 3, 124 ± 8
C=C=CC1=C(Cl)N(CC)CO1 → C=C=Cc1c[n+](CC)co1.[Cl-]: 292 ± 3, -7 ± 3
CCOC(Cl)C1CC1 → CC[O+]1C=CCC1.[Cl-]: 316 ± 2, 162 ± 2
C[C@@H](Cl)[C@H](Cl)N(C)C=N → C/C(Cl)=C/[NH+](C)C=N.[Cl-]: 327 ± 3, 163 ± 3